Retro-[2+2] cycloaddition, calculated barrier (gas phase, electronic energies; closed-shell steps only; machine-learned potential)

barrier in kcal/mol
SN1OCC1C1=CN1>>C=O.S/N=C\C1=CN1  26.1 ± 2.1
CCC1(N)CCO1>>C=C(N)CC.C=O  38.0 ± 0.5
CC1=NC(=O)C1C#N>>CC#N.N#CC=C=O  40.5 ± 0.6
S=C[SiH2]N1CC(=S)S1>>C=N[SiH2]C=S.S=C=S  47.5 ± 2.1
CC1C=NC1>>C#N.C=CC  52.2 ± 2.1
CCC1(N)CCO1>>C=C.CCC(N)=O  54.7 ± 0.5
C=C(N)[SiH]1CCN1>>C=C.C=C(N)[SiH]=N  55.9 ± 0.5
CSC1(N)CCC1=O>>C=C(N)SC.C=C=O  57.5 ± 0.6
C=N[C@@]1(F)[C@@H](C)N(C)[C@H]1C>>C/C=N/C.C=N/C(F)=C\C  59.5 ± 2.1
N=C=C1C(=O)NC1F>>N=C=C=C=O.N=CF  63.4 ± 0.6
N[C@H]1C[C@@H](P)N1N>>C=CN.N/N=C/P  65.1 ± 2.1
NCC1(CF)CCC1>>C=C.C=C(CN)CF  67.5 ± 2.1